Isomers, calculated energies in kcal/mol (gas phase, no zero-point energy; best shapes found; ±0.6 kcal/mol)

isomer,energy
C=C/C=C(/F)C#CF,0
C=C1CC(F)=C=C1F,1
FC#CC(F)=C1CC1,21
FC=C=C(F)C1=CC1,22